Easiest reactions found, calculated (electronic energies, gas phase; products in contact; ±0.6 kcal/mol)

Reactions of O=C([O-])CCC(F)F
1. O=C1CCC(F)O1.[F-]; ΔE = 13 kcal/mol, barrier 32 kcal/mol
2. [O-]/C(O)=C\CC(F)F; ΔE = 22 kcal/mol, barrier 55 kcal/mol
3. C=CC(F)F.O=[C-]O; ΔE = 62 kcal/mol, barrier 71 kcal/mol
4. C=C(F)F.C=C([O-])O; ΔE = 56 kcal/mol, barrier 83 kcal/mol